Easiest reactions found, calculated (electronic energies, gas phase; reactants and products apart; closed-shell steps only)

# NC(CF)NS

| product | barrier (kcal/mol) | reaction energy (kcal/mol) | kind |
|---|---|---|---|
| FC/C=N/S.N | 56 ± 1 | 14 ± 1 | loss of ammonia |
| C=C(N)NS.F | 69 ± 1 | 7 ± 1 | loss of hydrogen fluoride |
| NNC(S)CF | 84 ± 1 | 13 ± 1 |  |
| CF.N/C=N\S | 85 ± 1 | 11 ± 1 | loss of fluoromethane |
| N/C(CF)=N\S.[H][H] | 94 ± 1 | 19 ± 1 | loss of hydrogen |

# Cc1[nH]s[pH]oc1CS

| product | barrier (kcal/mol) | reaction energy (kcal/mol) | kind |
|---|---|---|---|
| CC1=C(CS)O[PH](=S)N1 | 23 ± 2 | -39 ± 1 | [1,2] shift of a group |
| C=c1[nH]s[pH]oc1=C.S | 51 ± 1 | 27 ± 1 | loss of hydrogen sulfide |

# CCCC1(C)C=C1N

| product | barrier (kcal/mol) | reaction energy (kcal/mol) | kind |
|---|---|---|---|
| CCC/C(C)=C/[C]N | 26 ± 1 | -2 ± 1 | ring opening |
| CCCC(C)C=C=N | 75 ± 1 | -24 ± 1 |  |
| C.CCCC1=CC1=N | 81 ± 1 | 16 ± 1 | loss of methane |

# CCC(N=O)(OCF)[SiH2]C

| product | barrier (kcal/mol) | reaction energy (kcal/mol) | kind |
|---|---|---|---|
| CCC1(OCF)[NH+]([O-])[SiH]1C | 44 ± 1 | 18 ± 1 |  |
| CC/C(=N/O)[SiH2]C.O=CF | 45 ± 1 | -21 ± 1 |  |
| C=C.C[SiH2]/C(=N\O)OCF | 49 ± 1 | 9 ± 1 | loss of ethylene |

# CC(=C=N)C(C)(Cl)CF

| product | barrier (kcal/mol) | reaction energy (kcal/mol) | kind |
|---|---|---|---|
| C/C(C#N)=C(\C)CF.Cl | 31 ± 1 | -8 ± 1 | loss of hydrogen chloride |
| C/C(C#N)=C(/C)CF.Cl | 33 ± 1 | -8 ± 1 | loss of hydrogen chloride |
| C[C@](Cl)(CF)[C@@]1(C)C=N1 | 67 ± 1 | 17 ± 1 |  |
| C=C(Cl)CF.CC#CN | 70 ± 1 | 39 ± 1 |  |

# C#CC(C)OP.OC(F)N1CC1

| product | barrier (kcal/mol) | reaction energy (kcal/mol) | kind |
|---|---|---|---|
| C[C@H](/C=C/O[C@H](F)N1CC1)OP | 58 ± 1 | -29 ± 1 | addition |